Isomers by computed energy, kcal/mol (gas phase, no zero-point energy; best shapes found; from a machine-learned potential)

| isomer | energy |
|---|---|
| CCC(=O)CC=N | 0 |
| C=C/N=C(/O)CC | 2 ± 1 |
| C=C/N=C(\O)CC | 3 ± 1 |
| CCC1(O)CC=N1 | 18 ± 1 |

| isomer | energy |
|---|---|
| C[C@@H]1C[C@@H](C)C12OCCN2C | 0 |
| C=CN(C)C1(O)[C@H](C)C[C@H]1C | 2 ± 1 |
| CNCCOC1=C(C)CC1C | 16 ± 1 |

| isomer | energy |
|---|---|
| C=C(C)C#CC(=O)S | 0 |
| CC1=C=CC(=O)SC1 | 1 ± 1 |
| C/C(C#CC=O)=C\S | 8 ± 1 |
| CC(=C=C=C=O)CS | 14 ± 1 |
| O=C=C=C1CC1CS | 29 ± 1 |
| CC(C#CC#[O+])C[S-] | 53 ± 2 |

| isomer | energy |
|---|---|
| COCC(C)CC1=NC1 | 0 |
| C=CC1(C)CN1COC | 1 ± 1 |
| COCN1C[C@@]12C[C@@H]2C | 14 ± 1 |
| COCNCC1=C(C)C1 | 18 ± 1 |